Substitution at carbon: 4 computed examples (electronic energies, gas phase; relative to the pair in contact; products in contact; ±0.7 kcal/mol)

(barrier, reaction energy; kcal/mol)
C=[N+]([O-])[O-].O=C(Cl)CBr>>C=[N+]([O-])OC(=O)CBr.[Cl-]  1.7  -15.8
C=[N+]([O-])[O-].O=C(Cl)CBr>>O=C(CBr)C[N+](=O)[O-].[Cl-]  3.8  -30.4
C=[N+]([O-])[O-].O=C(Cl)CBr>>O=C(Cl)CC[N+](=O)[O-].[Br-]  7.0  -36.9
C=[N+]([O-])[O-].O=C(Cl)CBr>>C=[N+]([O-])OCC(=O)Cl.[Br-]  9.3  -8.1